[1,5] shift of a group: 6 computed examples (gas phase, no zero-point energy; closed-shell steps only)

barrier, reaction energy in kJ/mol
O=c1cc(O)oo1 | O=C(O)C=C1OO1 | 124 ± 1 | +107 ± 1
CC1=CN=CC1(C)NS | CC1=C(NS)C(C)N=C1 | 159 ± 3 | -34 ± 3
C#CC/N=C(/[O-])O | O=C=NC/[C-]=C\O | 181 ± 2 | +115 ± 2
CC(=O)/N=C/C1CS1 | CC1=NC=CCSO1 | 248 ± 9 | +64 ± 2
CPC(N=O)N1CC1 | C=[N+]1CO[N-]C1PC | 251 ± 9 | +109 ± 9
C[C@H]1C(=C=S)C=C[C@H]1Cl | CC1C(=S)/C1=C/C=C/Cl | 269 ± 9 | +159 ± 3